Easiest reactions found, calculated (gas phase, no zero-point energy; reactants and products apart; closed-shell steps only; from a machine-learned potential)

{"reactant": "CCC(CC)=NCCl", "reactions_kcal_mol": [{"product": "C=N/C(=C/C)CC.Cl", "barrier": 41.2, "reaction_energy": 18.3, "error": 0.6, "type": "loss of hydrogen chloride"}, {"product": "C=NC(Cl)(CC)CC", "barrier": 44.6, "reaction_energy": -3.1, "error": 0.6, "type": "[1,3] shift of a group"}, {"product": "C/C=C(\\CC)NCCl", "barrier": 63.7, "reaction_energy": 0.6, "error": 0.6, "type": "[1,3] hydrogen shift"}, {"product": "CCC1(NCCl)CC1", "barrier": 73.6, "reaction_energy": 8.6, "error": 0.6}, {"product": "C=C(CC)N(C)CCl", "barrier": 92.3, "reaction_energy": 4.6, "error": 0.6, "type": "[1,3] shift of a group"}]}

---

{"reactant": "CCCON(C)[SiH2]C", "reactions_kcal_mol": [{"product": "CCCO[SiH](C)NC", "barrier": 42.5, "reaction_energy": -76.6, "error": 0.6}, {"product": "CCCO[SiH2]N(C)C", "barrier": 47.5, "reaction_energy": -58.6, "error": 0.6}, {"product": "C=N[SiH2]C.CCCO", "barrier": 56.8, "reaction_energy": -14.5, "error": 0.6}, {"product": "C=CC.C[SiH2]N(C)O", "barrier": 65.2, "reaction_energy": 17.9, "error": 0.6, "type": "loss of propene"}, {"product": "C/N=[SiH]/C.CCCO", "barrier": 69.2, "reaction_energy": 2.0, "error": 0.6}]}

---

{"reactant": "C#CCl.CS/C(N)=C\\O", "reactions_kcal_mol": [{"product": "C=C(Cl)C(N)(C=O)SC", "barrier": 25.5, "reaction_energy": -52.0, "error": 0.6, "type": "addition"}, {"product": "C=C(Cl)C(O)C(=N)SC", "barrier": 26.9, "reaction_energy": -51.0, "error": 0.6, "type": "addition"}, {"product": "CSC(=N)C(O)/C=C/Cl", "barrier": 26.9, "reaction_energy": -49.7, "error": 0.6, "type": "addition"}, {"product": "CSC(N)(C=O)/C=C/Cl", "barrier": 28.0, "reaction_energy": -50.1, "error": 0.6, "type": "addition"}, {"product": "C=C(Cl)O/C=C(/N)SC", "barrier": 51.4, "reaction_energy": -33.3, "error": 0.7, "type": "addition"}]}

---

{"reactant": "CN(O)C(=O)N(N)C(F)=S", "reactions_kcal_mol": [{"product": "CN1OC(F)(S)N(N)C1=O", "barrier": 42.1, "reaction_energy": -7.8, "error": 0.7}, {"product": "CN(O)C1(O)NN1C(F)=S", "barrier": 60.9, "reaction_energy": 32.9, "error": 0.8}, {"product": "CN=C=O.N/N=C(\\F)SO", "barrier": 61.1, "reaction_energy": -2.8, "error": 0.7}, {"product": "C=NC(=O)N(N)C(F)=S.O", "barrier": 69.7, "reaction_energy": -14.7, "error": 0.8, "type": "loss of water"}, {"product": "CN(O)C(=O)/N=C(\\F)SN", "barrier": 73.4, "reaction_energy": -11.7, "error": 2.1, "type": "[1,3] shift of a group"}]}

---

{"reactant": "NC(O)C(=S)CF", "reactions_kcal_mol": [{"product": "N.O=CC(=S)CF", "barrier": 38.0, "reaction_energy": 12.9, "error": 0.5, "type": "loss of ammonia"}, {"product": "FC[C]S.NC=O", "barrier": 47.6, "reaction_energy": 43.0, "error": 0.5}, {"product": "N=CC(=S)CF.O", "barrier": 55.4, "reaction_energy": 10.9, "error": 0.5, "type": "loss of water"}, {"product": "NC(O)/C(S)=C\\F", "barrier": 59.6, "reaction_energy": -0.1, "error": 0.5, "type": "[1,3] hydrogen shift"}]}

---

{"reactant": "CCC(=O)C(C)(CF)OC", "reactions_kcal_mol": [{"product": "C=O.CC/C(O)=C(\\C)CF", "barrier": 60.1, "reaction_energy": 20.9, "error": 0.7, "type": "loss of formaldehyde"}, {"product": "C=O.CC/C(O)=C(/C)CF", "barrier": 61.4, "reaction_energy": 20.4, "error": 0.7, "type": "loss of formaldehyde"}, {"product": "C=C(CF)C(=O)CC.CO", "barrier": 69.9, "reaction_energy": 15.4, "error": 0.7, "type": "loss of methanol"}, {"product": "CCC(=O)/C(C)=C\\F.CO", "barrier": 72.9, "reaction_energy": 14.4, "error": 0.7, "type": "loss of methanol"}, {"product": "C/C=C(\\O)C(C)(CF)OC", "barrier": 75.1, "reaction_energy": 8.6, "error": 0.7, "type": "[1,3] hydrogen shift"}]}

---

{"reactant": "C=CC(C)(C=S)CC(C)C", "reactions_kcal_mol": [{"product": "C/C=C(/C)C=S.C=C(C)C", "barrier": 50.2, "reaction_energy": 11.8, "error": 0.7}, {"product": "C=CC.C=CC(C)(C)C=S", "barrier": 113.3, "reaction_energy": 21.5, "error": 0.7, "type": "loss of propene"}]}

---

{"reactant": "C=C1NOC(=C)C1(C)NN", "reactions_kcal_mol": [{"product": "CC1(NN)C(=N)CCC1=O", "barrier": 29.9, "reaction_energy": -59.1, "error": 2.1, "type": "[3,3] sigmatropic shift"}, {"product": "C=C1ONC(C)=C1C.N=N", "barrier": 34.6, "reaction_energy": 6.0, "error": 0.7}, {"product": "C=C1NOC(C)=C1C.N=N", "barrier": 41.5, "reaction_energy": 6.1, "error": 0.7}, {"product": "C=C1ON[C@@]2(C)N(N)[C@@]12C", "barrier": 57.9, "reaction_energy": 4.6, "error": 0.7}]}